Calculated reactions, lowest barriers found (gas phase, no zero-point energy; reactants and products apart; machine-learned potential)

Start: COCN=C=O.NN
1. COC/N=C(/O)NN; activation energy 33.3 ± 0.6 kcal/mol   ΔE -9.0 ± 0.6 kcal/mol
2. NN.OC1=NCOC1; activation energy 49.0 ± 0.6 kcal/mol   ΔE -1.4 ± 0.6 kcal/mol
Start: NCN=C=O
1. C=N.N#CO; activation energy 35.4 ± 0.4 kcal/mol   ΔE 42.7 ± 0.3 kcal/mol
2. C=N.N=C=O; activation energy 44.6 ± 0.4 kcal/mol   ΔE 18.1 ± 0.4 kcal/mol
3. N#COCN; activation energy 47.9 ± 0.4 kcal/mol   ΔE 20.3 ± 0.3 kcal/mol
4. C=NC(N)=O; activation energy 50.8 ± 0.3 kcal/mol   ΔE -1.1 ± 0.4 kcal/mol
5. N/C=N/C=O; activation energy 61.2 ± 0.4 kcal/mol   ΔE 1.9 ± 0.4 kcal/mol
Start: CNC(Cl)N(C#N)ONN
1. C/N=C\N(C#N)ONN.Cl; activation energy 23.6 ± 0.7 kcal/mol   ΔE 13.5 ± 0.7 kcal/mol
2. C/N=C/N(C#N)ONN.Cl; activation energy 28.7 ± 0.7 kcal/mol   ΔE 10.9 ± 0.7 kcal/mol
Start: CC(=O)OCN=C=O.[SiH4]
1. CC(=O)OC/N=C/O[SiH3]; activation energy 38.7 ± 0.6 kcal/mol   ΔE -31.1 ± 0.6 kcal/mol
2. CC(=O)OC/N=C\O[SiH3]; activation energy 41.6 ± 0.7 kcal/mol   ΔE -25.2 ± 0.6 kcal/mol
3. CC=O.O=C=NCO[SiH3]; activation energy 46.1 ± 0.6 kcal/mol   ΔE -10.7 ± 0.6 kcal/mol
Start: C=P.CN=C=O
1. CN1PCC1=O; activation energy 26.1 ± 0.4 kcal/mol   ΔE -31.3 ± 0.4 kcal/mol
2. C=NC(=O)PC; activation energy 28.4 ± 0.4 kcal/mol   ΔE -12.6 ± 0.4 kcal/mol
3. C=NC(=O)CP; activation energy 28.6 ± 0.4 kcal/mol   ΔE -11.8 ± 0.4 kcal/mol
4. C=PN(C)C=O; activation energy 37.9 ± 0.5 kcal/mol   ΔE -25.9 ± 0.4 kcal/mol
5. C/N=C1/OCP1; activation energy 43.6 ± 0.5 kcal/mol   ΔE 2.0 ± 0.4 kcal/mol
6. C=PO/C=N/C; activation energy 45.9 ± 0.4 kcal/mol   ΔE -12.9 ± 0.4 kcal/mol
7. C=PO/C=N\C; activation energy 49.6 ± 0.4 kcal/mol   ΔE -11.5 ± 0.4 kcal/mol
8. O=C1CN1CP; activation energy 54.8 ± 0.4 kcal/mol   ΔE 16.3 ± 0.4 kcal/mol
Start: C=COC.O=C=NC[SiH3]
1. COC(C)C(=O)/N=C\[SiH3]; activation energy 41.6 ± 0.6 kcal/mol   ΔE -8.4 ± 0.6 kcal/mol
2. COC(C[SiH3])COC#N; activation energy 87.4 ± 0.7 kcal/mol   ΔE 0.6 ± 0.6 kcal/mol
Start: CBC.O=C=NCc1ccncc1
1. CB(C)O/C=N/Cc1ccncc1; activation energy 8.6 ± 0.9 kcal/mol   ΔE -39.7 ± 0.9 kcal/mol
Start: B.CC#CCN=C=O
1. BO/C=N/CC#CC; activation energy 3.5 ± 0.6 kcal/mol   ΔE -39.0 ± 0.6 kcal/mol
2. [BH3-]O/C=[N+]1\CC1=C=C; activation energy 64.4 ± 0.8 kcal/mol   ΔE 23.1 ± 0.6 kcal/mol